[1,2] hydrogen shift, calculated barrier and reaction energy (electronic energies, gas phase; closed-shell steps only)

(barrier, reaction energy; kcal/mol)
CN(C#CS)CCl>>C[N+](=C=C[S-])CCl  41 ± 1  8 ± 1
[C]1C=CCN1>>C1=CCN=C1  44 ± 1  -35 ± 1
CC/C=C(\C)CN=O>>CC/C=C(C)/C=[NH+]\[O-]  45 ± 1  -9 ± 1
CC1=C(O)NN1>>CC1[N-][NH+]=C1O  48 ± 1  20 ± 1
CC1COCN1O>>CC1COC[NH+]1[O-]  49 ± 1  19 ± 1
OB1C=CC(Br)S1>>O[B-]1=CCC(Br)=[S+]1  57 ± 1  48 ± 2
C#CCC#CN(C)C>>C#C/C=C\[C]N(C)C  61 ± 1  5 ± 1
CC(C)(N)NC#CN>>CC(C)(N)N[C]C=N  70 ± 1  11 ± 1
CC(C)(N)NC#CN>>CC(C)(N)/N=C\[C]N  71 ± 1  13 ± 1
CBN1CC1>>CB[NH+]1[CH-]C1  73 ± 1  54 ± 1
C=NN(C)C(N[SiH3])C(=C)C>>[CH]NN(C)C(N[SiH3])C(=C)C  84 ± 1  42 ± 1
CN1CCNCC1=O>>CN1C[CH-][NH2+]CC1=O  84 ± 1  58 ± 1